[1,4] hydrogen shift, calculated (electronic energies, gas phase; closed-shell steps only; machine-learned potential, ±2 kJ/mol)

barrier, reaction energy in kJ/mol
CNNC(=O)C(=O)S | C/[NH+]=N/C([O-])=C(\O)S | 153 | 133
C=C/C(OC)=C(\C)CF | C=C[C-]([O+]=C)C(C)CF | 247 | 176
CCC/N=N/C(=C=N)CO | CCC/N=[NH+]/[C-](C#N)CO | 252 | -30
CN=C=C=CC(C)C | C=N[C]/C=C/C(C)C | 228 | 26
CC(=O)N(C)C#CF | C=[N+](/[C-]=C/F)C(C)=O | 221 | 80
CC(C)(C)/C(Br)=C/NS | CC(C)(C)C(Br)/C=[NH+]/[S-] | 230 | 12
C/C=C/SC(C)C | CC/C=[S+]\[C-](C)C | 248 | 153
C=CN(S)C(C)F | C/C=[N+](/[S-])C(C)F | 226 | 16
C#CN(O)CCOO | C=C=[N+]([O-])CCOO | 223 | 0
CC/C=C(\N)C#N | C/C=C/[C-]([NH3+])C#N | 234 | 188